Calculated barriers (gas phase, no zero-point energy; relative to separate molecules; machine-learned potential)

reaction, barrier (kJ/mol)
CB(N)C(C)Br.CC(=O)N=S >> CB(NS/N=C(/C)O)C(C)Br  -3 ± 9
CB(N)C(C)Br.CC(=O)N=S >> CB(N)C(C)(Br)S/N=C(/C)O  102 ± 9
CB(N)C(C)Br.CC(=O)N=S >> CB(N)C(C)O/C(C)=N\SBr  111 ± 9
CB(N)C(C)Br.CC(=O)N=S >> CB(NSNC(C)=O)C(C)Br  114 ± 9
CB(N)C(C)Br.CC(=O)N=S >> CB(NC(C)=O)C(C)Br.N=S  226 ± 9
CN(C)/C=N/S.CSC1=C(Cl)C1 >> CSC1(N(S)CN(C)C)C=C1Cl  160 ± 4
CS[C@H]1C[C@]1(C)C#CS >> CS[C@H]1C[C@]1(C)C=C=S  187 ± 3
CS[C@H]1C[C@]1(C)C#CS >> CS/C=C/C(C)=C=CS  339 ± 3